Calculated reactions (electronic energies, gas phase; machine-learned potential, ±0.6 kcal/mol)

CNO[C:1]1([SiH3:2])CCN=[N:3]1>>CNO[C:1]1=[N+:3]([SiH3:2])[N-]CC1
broken C1–Si2; formed Si2–N3
barrier 32 kcal/mol

C[NH:1][O:2][C:3]1([SiH3:4])CCN=N1>>C1C[C:3](=[O:2])N=N1.C[NH:1][SiH3:4]
broken N1–O2, C3–Si4; formed N1–Si4
barrier 35 kcal/mol

C[NH:1][O:2][C:3]1([SiH3])CC[N:4]=N1>>C[N:1]=[O:2].[SiH3][C:3]1=N[NH:4]CC1
broken N1–H5, O2–C3; formed N4–H5
barrier 40 kcal/mol

C[NH:1]OC1([SiH3])CC[N:2]=N1>>C[N-:1]OC1([SiH3])CC[NH+:2]=N1
broken N1–H3; formed N2–H3
barrier 47 kcal/mol

CNO[C:1]1([SiH3:2])C[CH2:3]N=N1>>CNO[C:1]1=NN=[CH:3]C1.[SiH4:2]
broken C1–Si2, C3–H4; formed Si2–H4
barrier 53 kcal/mol

[SiH3]C1([O:3][NH:2][CH3:1])CCN=N1>>[CH2:1]=[NH:2].[SiH3]C1([OH:3])CCN=N1
broken C1–H4, N2–O3, N2–H5; formed N2–H4, O3–H5
barrier 73 kcal/mol